Loss of acetaldehyde, calculated (electronic energies, gas phase; products apart; closed-shell steps only; machine-learned potential)

(reaction energy; kcal/mol)
CCN=C=CSC(C)O → CC/N=C1/CS1.CC=O: +9.6 ± 0.6
C#C[C@@](C)(Cl)[C@H](C)O → C=C=C(C)Cl.CC=O: +14.8 ± 0.6
CCN=C=CSC(C)O → CC=O.CCN=C=CS: +15.8 ± 0.6
CCOC1(Cl)CCC=C1C → CC1=C(Cl)CCC1.CC=O: +10.3 ± 0.7
CC(=O)ONS → CC=O.O=[NH+][S-]: +32.3 ± 0.4
CC(=O)CNC(OC(F)(F)F)C(=O)O → C=NC(OC(F)(F)F)C(=O)O.CC=O: +29.8 ± 1.0